Easiest reactions found, calculated (electronic energies, gas phase; reactants and products apart; closed-shell steps only; from a machine-learned potential)

C[C@@H]1N[C@](C)(CO)C(=O)S1
* C/C=[NH+]/C(C)(CO)C(=O)[S-], activation energy 34.1 ± 0.7 kcal/mol   reaction energy 24.3 ± 0.7 kcal/mol
C=C([C@H](C)O)[C@@H](C)O
* C=CC(=C)C(C)O.O, activation energy 69.5 ± 0.3 kcal/mol   reaction energy 12.3 ± 0.3 kcal/mol
* CC(=O)[C@@H](C)[C@H](C)O, activation energy 72.2 ± 0.4 kcal/mol   reaction energy -17.6 ± 0.3 kcal/mol
* C=CC(C)O.CC=O, activation energy 89.0 ± 0.4 kcal/mol   reaction energy 14.9 ± 0.3 kcal/mol
COC1(C#CN)C=CC(=N)S1
* C=O.N=C1C=CC(=C=CN)S1, activation energy 45.1 ± 0.8 kcal/mol   reaction energy -0.3 ± 0.8 kcal/mol
* COC(=C=C=N)/C=C\C(=N)S, activation energy 46.4 ± 0.8 kcal/mol   reaction energy 12.4 ± 0.8 kcal/mol
* C=O.N=C1CC=C(C#CN)S1, activation energy 47.5 ± 0.8 kcal/mol   reaction energy 8.6 ± 0.8 kcal/mol
* CO[C@@]12SC(=N)C[C@@H]1C2=C=N, activation energy 56.9 ± 0.8 kcal/mol   reaction energy 7.4 ± 0.8 kcal/mol
* CO.N=C=C=C1C=CC(=N)S1, activation energy 61.5 ± 0.8 kcal/mol   reaction energy 7.0 ± 0.8 kcal/mol
* COC1(C=C=N)C=CC(=N)S1, activation energy 75.4 ± 0.8 kcal/mol   reaction energy -13.2 ± 0.8 kcal/mol
CS/C(C)=C\S.OCC(F)(Cl)Cl
* CS[C@@H](C)[C@@H](S)OCC(F)(Cl)Cl, activation energy 48.4 ± 0.8 kcal/mol   reaction energy -10.9 ± 0.8 kcal/mol
* CSC(C)(CS)OCC(F)(Cl)Cl, activation energy 53.9 ± 0.8 kcal/mol   reaction energy -12.9 ± 0.8 kcal/mol
C=CC(S)C=C.CPC=C=S
* C=C[C@@H](S)[C@@H]1CC(=S)[C@@H]1PC, activation energy 27.3 ± 0.8 kcal/mol   reaction energy -24.9 ± 0.8 kcal/mol
* C=CC(S)CCC(=S)/C=P/C, activation energy 32.9 ± 0.8 kcal/mol   reaction energy -31.8 ± 0.8 kcal/mol
C#CC(=S)CN(N)CC
* C#CC1(S)CN(CC)N1, activation energy 40.4 ± 0.7 kcal/mol   reaction energy 8.2 ± 0.6 kcal/mol
* C#CC(=S)/C=N/CC.N, activation energy 51.5 ± 0.7 kcal/mol   reaction energy -13.7 ± 0.6 kcal/mol
* C=C=C([S-])/C=[N+](/N)CC, activation energy 61.4 ± 0.6 kcal/mol   reaction energy 7.5 ± 0.6 kcal/mol
* NN1CCCC2=C(C1)S2, activation energy 70.8 ± 0.6 kcal/mol   reaction energy -1.6 ± 0.7 kcal/mol
* NN1CCC=C=C(S)C1, activation energy 75.9 ± 0.6 kcal/mol   reaction energy -2.7 ± 0.6 kcal/mol